Calculated relative energies of isomers, kJ/mol (electronic energies, gas phase; best shapes found; from a machine-learned potential, ±3 kJ/mol)

| isomer | energy |
|---|---|
| NSCC1=NCCC(O)[C]O1 | 0 |
| CC/N=C(/CSN)OC#CO | 11 |
| CCN/C(=C/SN)OC#CO | 52 |

---

| isomer | energy |
|---|---|
| C/C(=C\C#N)C[C@H]1CN[C@@H]1C | 0 |
| C[C@@H]1[C@@H]2CN1[C@](C)(CC#N)C2 | 13 |
| C[C@@H]1[C@@H]2CN1[C@](C)(C=C=N)C2 | 122 |